Calculated reaction path (gas phase, electronic energies; ±0.7 kcal/mol)

CCOC1(F)CNOC=N1 → C=N.CCO/C(F)=N\C=O (retro-[4+2] cycloaddition)

Start (Å)
C -1.0 -1.6 2.2
C -1.2 -0.7 1.0
O 0.0 -0.7 0.3
C -0.1 -0.1 -0.9
F -0.8 -0.9 -1.8
C 1.3 0.0 -1.5
N 2.1 1.0 -0.8
O 1.4 2.3 -0.9
C 0.0 2.2 -0.9
N -0.7 1.2 -0.9
H -1.9 -1.7 2.8
H -0.2 -1.3 2.8
H -0.7 -2.6 1.9
H -1.5 0.3 1.4
H -2.0 -1.1 0.4
H 1.9 -0.9 -1.4
H 1.3 0.3 -2.6
H 2.0 0.8 0.2
H -0.4 3.2 -1.0

Saddle point (Å), 36.3 kcal/mol above the start
C -0.7 -1.3 2.3
C -1.0 -0.5 1.1
O -0.1 -0.8 0.1
C -0.3 -0.2 -1.1
F -0.7 -1.2 -2.0
C 1.4 -0.0 -1.7
N 2.1 0.9 -1.0
O 0.6 2.0 0.0
C -0.4 2.0 -0.7
N -0.9 0.9 -1.3
H -1.4 -1.1 3.1
H 0.3 -1.0 2.7
H -0.7 -2.4 2.1
H -1.0 0.6 1.3
H -2.0 -0.8 0.7
H 1.6 -1.1 -1.5
H 1.3 0.2 -2.8
H 2.2 0.5 -0.1
H -0.8 3.0 -1.0

Product (Å), -9.9 kcal/mol from the start
C -0.6 -1.7 2.2
C -0.8 -0.5 1.2
O -0.7 -1.1 -0.1
C -1.0 -0.4 -1.2
F -1.0 -1.1 -2.2
C 2.5 0.2 -1.6
N 2.4 1.5 -1.6
O -0.2 2.2 0.1
C -1.2 1.9 -0.4
N -1.4 0.8 -1.3
H -0.7 -1.3 3.2
H 0.4 -2.2 2.0
H -1.4 -2.4 2.0
H 0.0 0.2 1.3
H -1.7 -0.1 1.3
H 1.9 -0.4 -1.0
H 3.2 -0.3 -2.2
H 1.7 1.8 -1.0
H -2.1 2.5 -0.3

Changing bonds at start, saddle and product (Å; atoms numbered as listed): C4-C6 1.51, 1.82, 3.61; N7-O8 1.44, 2.06, 3.20